Substituent effects on [R]C[Si](C)(C)Cl with water, computed (gas phase, no zero-point energy; reactants and products apart; lowest routes found; ±0.6 kcal/mol)

R = fluoro: C[Si](C)(Cl)CF.O → C.C[Si](O)(Cl)CF

barrier, reaction energy (kcal/mol)
- ethynyl  46  -26
- fluoromethyl  45  -26
- fluoro  42  -25
- H  45  -26
- difluoromethyl  47  -26